Easiest reactions found, calculated (gas phase, electronic energies; reactants and products apart; closed-shell steps only)

CC(C)(O)[SiH2]CN

| product | reaction energy (kcal/mol) | barrier (kcal/mol) |
|---|---|---|
| CC(C)[SiH](O)CN | -44.2 ± 0.5 | 47.9 ± 0.5 |
| CC1(C)O[SiH]1CN.[H][H] | 18.6 ± 0.5 | 61.3 ± 0.5 |
| C=C(C)[SiH2]CN.O | 10.1 ± 0.5 | 63.7 ± 0.5 |
| C[SiH](N)C(C)(C)O | -37.6 ± 0.5 | 69.5 ± 0.5 |
| C1N[SiH2]1.CC(C)O | 25.1 ± 0.5 | 80.6 ± 0.5 |

---

C=CCPCC.OC12C=CN1C2

| product | reaction energy (kcal/mol) | barrier (kcal/mol) |
|---|---|---|
| CCPCCCOC12C=CN1C2 | -13.7 ± 0.8 | 54.0 ± 0.8 |

---

COC(F)=C=C=C1CC1

| product | reaction energy (kcal/mol) | barrier (kcal/mol) |
|---|---|---|
| C=O.FC#CC=C1CC1 | 24.4 ± 0.6 | 57.2 ± 0.6 |
| CC(=C=C1CC1)C(=O)F | -47.8 ± 0.6 | 58.7 ± 0.6 |
| CF.O=C=C=C=C1CC1 | 5.1 ± 0.6 | 76.7 ± 0.6 |
| C=CC#C/C=C(\F)OC | -28.3 ± 0.6 | 91.6 ± 0.7 |

---

SC(Br)N1CC1

| product | reaction energy (kcal/mol) | barrier (kcal/mol) |
|---|---|---|
| Br.S=CN1CC1 | 17.6 ± 0.5 | 21.2 ± 0.4 |
| [S-]C(Br)[NH+]1CC1 | 19.4 ± 0.4 | 32.8 ± 0.4 |
| S/C=N\CCBr | -19.5 ± 0.4 | 38.8 ± 0.5 |

---

C=C(O)OC(=O)F

| product | reaction energy (kcal/mol) | barrier (kcal/mol) |
|---|---|---|
| C=C=O.O=C(O)F | 5.3 ± 0.5 | 17.9 ± 0.5 |
| C#CO.O=C(O)F | 38.9 ± 0.5 | 53.9 ± 0.5 |
| CC(=O)OC(=O)F | -19.3 ± 0.5 | 56.5 ± 0.5 |

---

C=C/C=N\C#CCC

| product | reaction energy (kcal/mol) | barrier (kcal/mol) |
|---|---|---|
| CCC1=C=NC=CC1 | 6.8 ± 0.6 | 37.5 ± 0.6 |